Calculated start, saddle point and product (gas phase, no zero-point energy; machine-learned potential, ±1.2 kcal/mol)

C=C1CC(=C=O)C1=O → O=C1C[C@@]23C[C@]12C3=O

Reactant (Å):
C 0.90 -1.22 -1.59
C 0.37 -0.45 -0.65
C 0.62 -0.21 0.84
C -1.10 1.65 1.60
C -0.51 0.82 0.77
O -1.64 2.39 2.30
C -0.74 0.56 -0.68
O -1.49 0.98 -1.52
H 0.51 -1.18 -2.60
H 1.72 -1.90 -1.39
H 1.60 0.20 1.08
H 0.41 -1.07 1.47

Transition state (Å), 74.0 kcal/mol above it:
C 1.16 0.08 -1.06
C 0.12 -0.62 -0.39
C 0.17 -0.99 1.03
C -0.03 1.52 0.74
C -0.71 0.20 0.75
O -0.39 2.59 0.42
C -1.34 -0.19 -0.50
O -2.13 0.16 -1.32
H 0.90 0.82 -1.81
H 2.14 -0.38 -1.13
H 1.10 -0.75 1.52
H -0.35 -1.88 1.37

Product (Å), at 38.7 kcal/mol:
C 0.94 0.48 -0.82
C 0.05 -0.75 -0.51
C 0.12 -1.03 0.96
C 0.22 1.30 0.26
C -0.76 0.19 0.69
O 0.30 2.44 0.61
C -1.37 -0.33 -0.57
O -2.31 -0.23 -1.28
H 0.78 0.91 -1.81
H 2.01 0.31 -0.67
H 1.07 -0.82 1.43
H -0.40 -1.90 1.33

Changing bonds at start, saddle and product (Å; atoms numbered as listed): C1–C4 4.74, 2.60, 1.54; C2–C5 2.10, 1.64, 1.73